Calculated reaction energies (gas phase, electronic energies; relative to the pair in contact; products in contact; closed-shell steps only)

C=C/C=C/C(=O)O.CC#[O+]
  C=C/C=C/C#[O+].CC(=O)O   energy change -17.8 ± 0.4 kcal/mol  (substitution at oxygen)
  C=C=[O+]C(CC=C)C(=O)O   energy change 24.1 ± 0.4 kcal/mol  (addition)
C=C(C)C=O.[F-]
  C=C(C)C([O-])F   energy change 1.1 ± 0.4 kcal/mol  (addition)
  C/C(=C/[O-])CF   energy change 2.1 ± 0.4 kcal/mol  (addition)
C=C/C=C/C=C.[Br-]
  C#C.C=CC=C.[Br-]   energy change 35.0 ± 0.5 kcal/mol  (loss of acetylene)
C=C(C)N(C)C.[OH-]
  C=C([CH2-])N(C)C.O   energy change 4.2 ± 0.5 kcal/mol  (hydrogen transfer between molecules)
  C=C(C)N([CH2-])C.O   energy change 12.5 ± 0.5 kcal/mol  (hydrogen transfer between molecules)
  O.[CH-]=C(C)N(C)C   energy change 13.5 ± 0.5 kcal/mol  (hydrogen transfer between molecules)
  [CH2-]C(C)(O)N(C)C   energy change 13.5 ± 0.6 kcal/mol  (addition)
  C[C-](CO)N(C)C   energy change 22.2 ± 2.1 kcal/mol  (addition)
C=C/C=C/C(F)F.[OH-]
  [CH2-]/C=C\C(O)C(F)F   energy change -7.4 ± 0.6 kcal/mol  (addition)
  C=CC(O)[CH-]C(F)F   energy change -4.6 ± 0.6 kcal/mol  (addition)
C=C/C=C\CC=C.[Cl-]
  C#CC=C.C=CC.[Cl-]   energy change 27.1 ± 0.6 kcal/mol  (loss of propene)
C=C(C)c1ccc(C(F)(F)F)cc1.[Br-]
  C=[C-]c1ccc(C(F)(F)F)cc1.CBr   energy change 72.7 ± 1.0 kcal/mol  (substitution at carbon)
C/C=C\c1cccs1.C=[NH2+]
  C/C=C\C1=[S+]C(CN)C=C1   energy change -11.1 ± 0.7 kcal/mol  (addition)
  C=N.CC/C=C1\C=CC=[S+]1   energy change 8.7 ± 0.7 kcal/mol  (hydrogen transfer between molecules)
  C=CC(C[NH3+])c1cccs1   energy change -19.8 ± 0.7 kcal/mol  (addition)
  C/C=C\C1=[S+]C=CC1.C=N   energy change 11.8 ± 0.7 kcal/mol  (hydrogen transfer between molecules)